Loss of hydrogen cyanide: 12 computed examples (gas phase, no zero-point energy; reactants and products apart; closed-shell steps only)

(reaction energy, barrier; eV)
- N=CCC(F)(F)F → C#N.CC(F)(F)F: +0.23 ± 0.02, 4.40 ± 0.02
- CS(=O)CC=N → C#N.[CH2-][S+](C)O: +1.56 ± 0.02, 2.27 ± 0.02
- C#CCC=N.CN(C)C → C#CC.C#N.CN(C)C: +0.31 ± 0.03, 2.35 ± 0.03
- C=NN(C)C(=N)O → C#N.CNC(=N)O: -0.87 ± 0.02, 2.75 ± 0.02
- COC(=O)CC=N → C#N.C=C(O)OC: +1.43 ± 0.02, 2.08 ± 0.02
- N=CCOC(F)(F)F → C#N.COC(F)(F)F: +0.33 ± 0.02, 4.54 ± 0.02
- CC#CCC=N.CN(C)C → C#N.CC#CC.CN(C)C: +0.34 ± 0.03, 2.53 ± 0.03
- N=CCc1ccco1 → C#N.Cc1ccco1: +0.30 ± 0.02, 4.23 ± 0.03
- N#Cc1ccc(CC=N)cc1 → C#N.Cc1ccc(C#N)cc1: +0.33 ± 0.03, 4.24 ± 0.04
- CC(=O)O.N=CCc1cccs1 → C#N.CC(=O)O.Cc1cccs1: +0.34 ± 0.04, 2.73 ± 0.04
- CC#CCC=N → C#N.C=C=CC: +0.51 ± 0.02, 1.93 ± 0.02
- N=CCCN → C#N.CCN: +0.43 ± 0.02, 4.49 ± 0.02